Calculated reactions, lowest barriers found (gas phase, electronic energies; products apart; closed-shell steps only; from a machine-learned potential)

Reactant: FC1(S)SCCN1Br
Product: F.S=C1SCCN1Br
Reaction energy: -6.0 ± 0.6 kcal/mol
Barrier: 29.4 ± 0.6 kcal/mol

Reactant: FC1(S)SCCN1Br
Product: FC1([S-])SCC[NH+]1Br
Reaction energy: 21.5 ± 0.6 kcal/mol
Barrier: 31.8 ± 0.6 kcal/mol

Reactant: FC1(S)SCCN1Br
Product: FC(=S)N(Br)CCS
Reaction energy: 2.5 ± 0.6 kcal/mol
Barrier: 35.6 ± 0.6 kcal/mol

Reactant: FC1(S)SCCN1Br
Product: FC(=S)SCCNBr
Reaction energy: 6.7 ± 0.6 kcal/mol
Barrier: 47.7 ± 0.6 kcal/mol

Reactant: CO[C@](C)(N)[C@@H]([SiH3])CCl
Product: CC(=N)C([SiH3])CCl.CO
Reaction energy: 13.2 ± 0.6 kcal/mol
Barrier: 52.2 ± 0.6 kcal/mol

Reactant: C=NC1SCC=C1C=N
Product: CN1[C@H]2SC=C[C@]21C=N
Reaction energy: 12.2 ± 0.6 kcal/mol
Barrier: 47.2 ± 0.6 kcal/mol

Reactant: C=NC1SCC=C1C=N
Product: C#N.N=CC1=CSCC1
Reaction energy: -0.8 ± 0.6 kcal/mol
Barrier: 47.7 ± 0.7 kcal/mol

Reactant: C=NC1SCC=C1C=N
Product: C=N.N=Cc1ccsc1
Reaction energy: 1.6 ± 0.6 kcal/mol
Barrier: 57.5 ± 0.6 kcal/mol

Reactant: C=NC1SCC=C1C=N
Product: C=C[C@]1(C=N)S[C@@H]1N=C
Reaction energy: 17.3 ± 0.6 kcal/mol
Barrier: 58.1 ± 2.1 kcal/mol

Reactant: C=NC1SCC=C1C=N
Product: C=N/C=C(C=N)/C=C\S
Reaction energy: 13.6 ± 0.6 kcal/mol
Barrier: 61.2 ± 0.6 kcal/mol

Reactant: C=NC1SCC=C1C=N
Product: C=NC1[S+]=CC/C1=C\[NH-]
Reaction energy: 55.2 ± 2.1 kcal/mol
Barrier: 67.7 ± 0.7 kcal/mol

Reactant: C=NC1SCC=C1C=N
Product: C=CC(C=N)C(=S)N=C
Reaction energy: 15.9 ± 0.6 kcal/mol
Barrier: 69.5 ± 0.6 kcal/mol

Reactant: C=NC1SCC=C1C=N
Product: C1=C2[C@@H]3CS[C@H]2N3CN1
Reaction energy: 61.4 ± 0.6 kcal/mol
Barrier: 76.7 ± 0.6 kcal/mol

Reactant: CC1C/C1=C(/F)Cl
Product: C=CC(=C)C(F)Cl
Reaction energy: -19.5 ± 0.5 kcal/mol
Barrier: 72.9 ± 0.5 kcal/mol